Easiest reactions found, calculated (electronic energies, gas phase; relative to separate molecules)

Reactant: C=C(C)CCBr.CO
Product: COC(C)(C)CCBr
Barrier: 2.11 ± 0.03 eV
Reaction energy: -0.79 ± 0.02 eV

Reactant: C=C(C)CCBr.CO
Product: COCC(C)CCBr
Barrier: 2.52 ± 0.02 eV
Reaction energy: -0.67 ± 0.02 eV

Reactant: C=C(C)CCBr.CO
Product: CC(CCO)CCBr
Barrier: 2.87 ± 0.09 eV
Reaction energy: -1.02 ± 0.02 eV